Computed reactions and their energies (gas phase, electronic energies; reactants and products apart; machine-learned potential, ±2 kJ/mol)

{"reactant": "C#CCCO.C=P", "reactions_kj_mol": [{"product": "CPC=C=CCO", "reaction_energy": -128, "type": "addition"}, {"product": "C#CCCOPC", "reaction_energy": -143, "type": "addition"}, {"product": "CPC#CCCO", "reaction_energy": -146, "type": "addition"}]}

---

{"reactant": "CNC(N)([SiH3])CCF", "reactions_kj_mol": [{"product": "CN.N=C([SiH3])CCF", "reaction_energy": 52, "type": "loss of methylamine"}, {"product": "C/N=C(\\[SiH3])CCF.N", "reaction_energy": 31, "type": "loss of ammonia"}, {"product": "CNC([NH3+])([SiH2-])CCF", "reaction_energy": 158, "type": "[1,3] hydrogen shift"}, {"product": "C/N=C(/[SiH3])CCF.N", "reaction_energy": 41, "type": "loss of ammonia"}, {"product": "C=CC(N)([SiH3])NC.F", "reaction_energy": 44, "type": "loss of hydrogen fluoride"}]}

---

{"reactant": "C#[N+][O-].Nc1ccc(CO)cc1", "reactions_kj_mol": [{"product": "N=C1C=CC(CO)=CC1/C=N\\O", "reaction_energy": -30, "type": "addition"}, {"product": "Nc1ccc(CO/C=N\\O)cc1", "reaction_energy": -116, "type": "addition"}, {"product": "N[C@]12C=C[C@](CO)(C=C1)C=[N+]2[O-]", "reaction_energy": 33, "type": "[4+2] cycloaddition"}]}

---

{"reactant": "CC(C)/C=[O+]\\COc1ccccc1", "reactions_kj_mol": [{"product": "CC(C)[C@@H]1OC[O+]=C2C=CC=C[C@H]21", "reaction_energy": -40, "type": "ring closure (ring of 6)"}]}